Computed reactions and their energies (gas phase, no zero-point energy; reactants and products apart; ±0.8 kcal/mol)

# CCO.COCCS(=O)(=O)Cl
* CCOS(=O)(O)(Cl)CCOC, ΔE = 33.2 kcal/mol  (addition)
* CCOS(=O)(=O)CCOC.Cl, ΔE = -8.7 kcal/mol